Easiest reactions found, calculated (gas phase, no zero-point energy; products apart; closed-shell steps only; machine-learned potential)

product, barrier, reaction energy (kcal/mol)

C=C(CN)N1C=CC1(C)C
C=C(CN)/N=C/C=C(C)C	28 ± 1	-20 ± 1
C=C(C)/C=C\N=C(\C)CN	40 ± 1	-18 ± 1
C=C(CN)/N=C\C=C(C)C	44 ± 1	-18 ± 1

C[C@@H]1[C@@H](Br)C(=O)N1C
C/C=C/Br.CN=C=O	56 ± 1	16 ± 1
C[C@@H]1[C@@H](C(=O)Br)N1C	76 ± 1	19 ± 1
C=N[C@H](C)[C@@H](Br)C=O	78 ± 1	16 ± 1
CNC(C)C(Br)=C=O	80 ± 1	26 ± 1

C=C=C(S)CC(=O)[SiH3]
C=C1C(=S)CC1(O)[SiH3]	29 ± 1	-6 ± 1
C=C=C1CC(O)([SiH3])S1	43 ± 2	3 ± 1
C#C[C@@]1(S)C[C@]1(O)[SiH3]	44 ± 1	17 ± 1
C=CC(=S)CC(=O)[SiH3]	46 ± 1	-18 ± 1
CC1=C(CC(=O)[SiH3])S1	55 ± 1	9 ± 1